[R]C(Cl)C[S-] (loss of chloride): calculated barriers against R (gas phase, no zero-point energy; products in contact; lowest routes found; ±0.4 kcal/mol)

R = hydroxymethyl: OCC(Cl)C[S-] → OCCC=S.[Cl-]

barrier, reaction energy (kcal/mol)
- H  36.3  -10.2
- ethyl  38.2  -8.4
- chloro  38.2  -12.2
- hydroxymethyl  38.5  -3.1
- fluoro  40.4  -8.3